Calculated relative energies of isomers, kcal/mol (gas phase, no zero-point energy; best shapes found)

C1S[C@H]2CN[C@@H]1N2 < CSC1CNC=N1 < CS/C(C)=N/C=N < CSC/C=N\C=N < [CH2-]/[NH+]=C/N=C/SC
0.0, 0.8 ± 0.5, 5.1 ± 0.5, 14.7 ± 0.5, 43.6 ± 0.5

---

N=C1NCSN1S < N#CN(S)SCN < N=C=[N+]([S-])SCN
0.0, 13.6 ± 0.5, 37.7 ± 0.5

---

CO[C@H](F)[C@@H]1CCOC1 < CO[C@H]1COCC[C@H]1F < C=C(OC)C(F)CCO
0.0, 4.1 ± 0.6, 12.0 ± 0.6

---

NC(=O)C(CO)CO < N=C(O)C(CO)CO < NC(O)=C(CO)CO < N[C@]1(O)OC[C@H]1CO < N[C@]1(O)[C@H](O)[C@H]1CO < [NH3+]C([O-])=C(CO)CO
0.0, 15.8 ± 0.6, 22.8 ± 0.6, 26.1 ± 0.6, 37.6 ± 0.6, 44.6 ± 0.6

---

CO[C@](C)(CO)[C@@H]1CN=CN1 < CO[C@](C)(CO)[C@@H]1CNC=N1 < COC(C)(CO)/C(C)=N/C=N < C/N=C\N=C/C(C)(CO)OC
0.0, 0.7 ± 0.8, 12.5 ± 0.8, 24.1 ± 0.8

---

N=C/C=N\C1(O[SiH3])CC1 < CCC1=NC=C([SiH3])NO1 < [SiH3]N1C=CNOC12CC2 < [SiH3]C1C=NC2(CC2)ON1 < [O-][NH+]1C([SiH3])C=NC12CC2
0.0, 26.2 ± 0.6, 36.5 ± 0.6, 45.8 ± 0.6, 61.2 ± 0.6

---

S=C1C=CNC(Cl)N1 < SC1=NC(Cl)NC=C1 < SC1=CC=NC(Cl)N1 < SC1=C=CNC(Cl)N1
0.0, 8.5 ± 0.6, 12.6 ± 0.6, 58.1 ± 0.6

---

F[C@]12CC[C@H](OC1)O2 < OC1CCC(F)=CO1 < CC/C(F)=C\OC=O < O=CCCC(F)C=O < O=CCC/C(F)=C\O < O=CC(F)C/C=C/O < O/C=C/C/C(F)=C\O
0.0, 3.9 ± 0.6, 4.1 ± 0.6, 4.9 ± 0.6, 9.9 ± 0.6, 13.1 ± 0.6, 23.3 ± 0.6

---

CC1CCC(=O)C(=O)C1 < C=C1OC(C)(C)CC1=O < C=C(C)CC(=O)C(C)=O < C=C1OCC(C)CC1=O < C=C(C)CC(=O)C(=C)O < C[C@]12CC[C@@]1(O)C(=O)C2 < C=C(C)/C=C(/O)C(=C)O < C=C(C)CC1(O)CC1=O
0.0, 7.4 ± 0.4, 13.2 ± 0.4, 14.4 ± 0.4, 17.8 ± 0.4, 29.6 ± 0.4, 33.6 ± 0.4, 50.4 ± 0.4

---

CC(=O)/N=C(/C)C=C=O < CC1=NC(C)OC1=C=O < CC(=C=C=O)N1OC1C
0.0, 17.3 ± 0.6, 77.8 ± 0.6